Lowest calculated barriers found (electronic energies, gas phase; products apart; closed-shell steps only; machine-learned potential)

From CNC(=O)/C(C)=C\OCO
→ C/N=C(O)\C(C)=C/OCO: Ea = 203 ± 3 kJ/mol, ΔE = 70 ± 3 kJ/mol  ([1,3] hydrogen shift)
→ C=O.CNC(=O)/C(C)=C\O: Ea = 208 ± 3 kJ/mol, ΔE = 23 ± 3 kJ/mol  (loss of formaldehyde)
→ CN/C(OCO)=C(\C)C=O: Ea = 210 ± 3 kJ/mol, ΔE = 38 ± 3 kJ/mol  ([1,5] shift of a group)
→ CNC(=O)C(C)=C=O.CO: Ea = 292 ± 3 kJ/mol, ΔE = 53 ± 3 kJ/mol  (loss of methanol)
→ C/C=C/OCO.CN=C=O: Ea = 315 ± 3 kJ/mol, ΔE = 89 ± 3 kJ/mol

* * *

From C=C[C@@H](CC#N)C[C@H](N)C=C
→ C=C/C=C/C(C=C)CC#N.N: Ea = 297 ± 3 kJ/mol, ΔE = 48 ± 3 kJ/mol  (loss of ammonia)
→ C#N.C=CC(=C)CC(N)C=C: Ea = 360 ± 9 kJ/mol, ΔE = 110 ± 3 kJ/mol  (loss of hydrogen cyanide)